Calculated reactions, lowest barriers found (gas phase, no zero-point energy; relative to separate molecules; closed-shell steps only; from a machine-learned potential, ±0.6 kcal/mol)

CC/C(=C\F)N(C)CC
→ C/C=C(\[CH-]F)[NH+](C)CC: barrier 74 kcal/mol, reaction energy 55 kcal/mol  ([1,3] hydrogen shift)
→ [CH2-]/[N+](C)=C(/CC)C(C)F: barrier 76 kcal/mol, reaction energy 25 kcal/mol  ([1,4] shift of a group)
→ CC/C(=N\C)C(F)CC: barrier 84 kcal/mol, reaction energy -13 kcal/mol  ([1,3] shift of a group)
→ CC[C@H]1[C@H](F)CCN1C: barrier 117 kcal/mol, reaction energy -19 kcal/mol


C/C(Cl)=N/O.N#CC1(Cl)BC1
→ C[C@](Cl)(N=O)/N=C/[C@@]1(Cl)BC1: barrier 55 kcal/mol, reaction energy 10 kcal/mol  (addition)